Calculated start, saddle point and product (gas phase, no zero-point energy; machine-learned potential, ±3 kJ/mol)

CC/C([O-])=C1/[S+]2OC12Cl → CCC12O[S+]1/C2=C(\[O-])Cl

Reactant (Å):
C -2.10 0.75 -0.69
C -0.96 0.09 0.06
C 0.36 0.24 -0.64
O 0.50 0.80 -1.71
C 1.53 -0.32 0.03
S 3.22 -0.34 -0.47
O 3.21 -1.15 1.06
C 1.87 -0.98 1.16
Cl 1.06 -1.57 2.51
H -3.04 0.61 -0.16
H -2.19 0.34 -1.69
H -1.92 1.82 -0.79
H -0.86 0.49 1.07
H -1.14 -0.98 0.20

Transition state (Å), 60 kJ/mol above it:
C -1.92 0.93 -1.07
C -1.17 0.15 -0.01
C 0.30 0.05 -0.27
O 0.84 0.52 -1.32
C 1.33 -0.52 0.48
S 2.68 -0.20 -0.54
O 3.24 -1.22 1.20
C 1.99 -1.17 1.49
Cl 1.39 -1.84 2.94
H -2.98 0.96 -0.83
H -1.80 0.47 -2.05
H -1.54 1.95 -1.14
H -1.29 0.59 0.98
H -1.55 -0.87 0.07

Product (Å), at -39 kJ/mol:
C -1.88 0.84 -0.90
C -1.03 0.06 0.10
C 0.40 0.03 -0.28
O 0.81 0.58 -1.45
C 1.58 -0.43 0.23
S 2.46 0.17 -1.17
O 3.18 -1.43 1.63
C 2.05 -1.12 1.39
Cl 0.73 -1.51 2.53
H -2.92 0.82 -0.58
H -1.82 0.40 -1.89
H -1.55 1.87 -0.97
H -1.11 0.49 1.10
H -1.38 -0.97 0.19

Changing bonds at start, saddle and product (Å; atoms numbered as listed): S6–O7 1.73, 2.09, 3.31; S6–C8 2.21, 2.35, 2.90; C3–S6 2.92, 2.41, 2.24; O4–S6 3.20, 2.13, 1.72